Calculated reactions, lowest barriers found (electronic energies, gas phase; relative to separate molecules; products apart, ions in contact; closed-shell steps only; from a machine-learned potential)

# C=C1C[C@H](F)C[C@@H]1C
1. C=C1CC=CC1C.F; ΔE 0.60 ± 0.02 eV   barrier 2.56 ± 0.02 eV
2. C=C1C=CCC1C.F; ΔE 0.41 ± 0.02 eV   barrier 2.57 ± 0.02 eV
3. C[C@@]12C[C@H](F)C[C@@H]1C2; ΔE 0.18 ± 0.02 eV   barrier 3.73 ± 0.09 eV
# C=C1C=C(CF)B(CO)O1
1. CC1=[O+][B-]2(CO2)C(CF)=C1; ΔE 0.32 ± 0.03 eV   barrier 2.78 ± 0.03 eV
2. C=C1OB(CO)[C@H]2[C@H](F)[C@@H]12; ΔE 0.58 ± 0.03 eV   barrier 3.40 ± 0.09 eV
3. C=C1C=C(CF)OB1CO; ΔE 0.25 ± 0.03 eV   barrier 3.96 ± 0.03 eV
# C=COC(C)C1=C(C)C1
1. C/C=C1\CC1(C)CC=O; ΔE -1.22 ± 0.02 eV   barrier 1.26 ± 0.02 eV
2. CC1=C[C@]12[C@@H](C)O[C@H]2C; ΔE -0.08 ± 0.02 eV   barrier 2.13 ± 0.02 eV
# C[C@]1(O)OCS[C@]1(C)N
1. CC(=N)C(C)(O)OCS; ΔE 0.53 ± 0.03 eV   barrier 1.89 ± 0.03 eV
2. CC(=O)C(C)(N)SCO; ΔE 0.14 ± 0.03 eV   barrier 1.90 ± 0.03 eV
# B[C@H](C)[C@H](N)[C@H](C)[SiH3]
1. C[C@H]1[BH2-][C@@H]([C@H](C)[SiH3])[NH2+]1; ΔE 0.70 ± 0.02 eV   barrier 1.94 ± 0.02 eV
2. B/C(C)=C/C(C)[SiH3].N; ΔE 0.42 ± 0.02 eV   barrier 2.00 ± 0.02 eV
3. BC(C)/C=C(\C)[SiH3].N; ΔE 0.58 ± 0.02 eV   barrier 2.90 ± 0.02 eV
4. BCC.CC([SiH3])C=N; ΔE 0.88 ± 0.02 eV   barrier 2.98 ± 0.09 eV
5. BC(C)C=N.CC[SiH3]; ΔE 0.93 ± 0.02 eV   barrier 4.44 ± 0.02 eV
# CC#CC1C=C(C)OC1
1. CC#C/C(C)=C/C(C)=O; ΔE -0.29 ± 0.02 eV   barrier 2.90 ± 0.02 eV
2. C=C=CC(C#CC)CO; ΔE 1.20 ± 0.02 eV   barrier 3.70 ± 0.02 eV
3. CC#CC1(C)C=CCO1; ΔE 0.23 ± 0.02 eV   barrier 3.71 ± 0.02 eV
4. CC#CC(C#CC)CO; ΔE 1.11 ± 0.02 eV   barrier 4.55 ± 0.02 eV
# C=C1CC(=C)C1.O=NCC#CP
1. C=C1CC(CC(=C=P)CN=O)C1; ΔE -1.35 ± 0.04 eV   barrier 1.15 ± 0.04 eV
2. C=C1CC(C)(/[N+]([O-])=C\C#CP)C1; ΔE -1.70 ± 0.04 eV   barrier 1.66 ± 0.04 eV
# C=C(N)C(C)(F)OO
1. C[C@@]1(F)OO[C@]1(C)N; ΔE -0.19 ± 0.02 eV   barrier 1.59 ± 0.02 eV
2. C[C@]1(F)O[C@]1(N)CO; ΔE -2.10 ± 0.02 eV   barrier 1.84 ± 0.10 eV
3. C=C=[NH2+].CC(=O)F.[OH-]; ΔE 1.95 ± 0.03 eV   barrier 2.26 ± 0.09 eV